[R]C1CC1C=C: calculated barriers against R (gas phase, electronic energies; closed-shell steps only; lowest routes found)

R = methylthio: C=C[C@@H]1C[C@H]1SC → C=CC/C=C/SC

| R | barrier (kcal/mol) | reaction energy (kcal/mol) |
|---|---|---|
| trifluoromethyl | 62.1 ± 2.1 | -3.4 ± 0.6 |
| fluoro | 62.9 ± 2.0 | -6.7 ± 0.4 |
| propynyl | 55.4 ± 2.0 | -7.3 ± 0.3 |
| H | 62.5 ± 2.0 | -4.3 ± 0.2 |
| methylthio | 59.6 ± 2.1 | -6.6 ± 0.5 |
| dimethylphosphino | 61.0 ± 2.1 | -4.8 ± 0.6 |